Computed reactions, easiest found (electronic energies, gas phase; reactants and products apart; closed-shell steps only; from a machine-learned potential)

reaction, reaction energy, barrier (kcal/mol)
C=NC(F)C(=O)CO>>OCC1(F)C=NCO1  -11 ± 1  38 ± 1
C=NC(F)C(=O)CO>>O/C=C1\OCNC1F  -2 ± 1  52 ± 1
C=NC(F)C(=O)CO>>O=C1[C@@H](F)NC[C@H]1O  -15 ± 1  54 ± 1
C=NC(F)C(=O)CO>>C#N.OC/C(O)=C\F  18 ± 1  56 ± 1
C=NC(F)C(=O)CO>>O=C1COCNC1F  -8 ± 1  57 ± 1
C=NC(F)C(=O)CO>>C=N/C(F)=C(\O)CO  5 ± 1  70 ± 1
C=NC(F)C(=O)CO>>C=NC(F)/C(O)=C\O  6 ± 1  72 ± 1
CNSC=C=S.N#CC1NCS1>>CNSCC(=S)N=C=C1NCS1  -3 ± 1  45 ± 1
C=CC(=C)C.O=CCC(=O)F>>CC1=CCC(F)(CC=O)OC1  -19 ± 1  34 ± 1
O=C(F)C[SiH3].c1ccncc1>>O=C(F)C[SiH2]C1C=CCN=C1  1 ± 1  41 ± 1
O=C(F)C[SiH3].c1ccncc1>>O=C(F)C[SiH2]C1C=CCC=N1  1 ± 1  43 ± 1
O=C(F)C[SiH3].c1ccncc1>>O=C(F)C[SiH2]N1C=CC=CC1  -11 ± 1  46 ± 1
O=C(F)C[SiH3].c1ccncc1>>F[C@]1(C[SiH3])O[C@@H]2C=C[C@H]1C=N2  25 ± 1  47 ± 1
O=C(F)C[SiH3].c1ccncc1>>O=C(F)C[SiH2]N1C=CCC=C1  -14 ± 1  50 ± 1
O=C(F)C[SiH3].c1ccncc1>>FC1(C[SiH3])OC2C=CN1C=C2  43 ± 1  59 ± 1
O=C(F)C[SiH3].c1ccncc1>>F/C(=C/[SiH3])OC1C=CN=CC1  39 ± 1  60 ± 1
O=C(F)C[SiH3].c1ccncc1>>F/C(=C/[SiH3])OC1C=CC=NC1  40 ± 1  63 ± 1
NC1CC=CN[SiH2]1>>N[SiH]1CCC=CN1  -36 ± 1  69 ± 1
NC1CC=CN[SiH2]1>>NC1CCC=N[SiH2]1  4 ± 1  81 ± 1
NC1CC=CN[SiH2]1>>C/C=C\N[SiH2]C=N  16 ± 1  97 ± 1
C1=CCC=C1.O=C(F)CBr>>F[C@]1(CBr)O[C@@H]2C=C[C@H]1C2  -4 ± 1  24 ± 1
C1=CCC=C1.O=C(F)CBr>>OC(F)(CBr)C1C=CC=C1  -12 ± 1  35 ± 1
C1=CCC=C1.O=C(F)CBr>>F/C(=C/Br)OC1C=CCC1  10 ± 1  39 ± 1
C1=CCC=C1.O=C(F)CBr>>O=C(F)[C@H](Br)[C@H]1C=CCC1  -22 ± 1  44 ± 1
C1=CCC=C1.O=C(F)CBr>>F/C(=C\Br)OC1CC=CC1  10 ± 1  45 ± 1
C1=CCC=C1.O=C(F)CBr>>O=C(F)[C@H](Br)[C@@H]1C=CCC1  -22 ± 1  46 ± 1
C1=CCC=C1.O=C(F)CBr>>FC(CBr)OC1C=CC=C1  6 ± 1  53 ± 1
CCOP1CC1CO>>CCOPC/C=C/O  3 ± 1  48 ± 1
CCOP1CC1CO>>C=CCP(O)OCC  -26 ± 1  52 ± 1
CCOP1CC1CO>>C/C=P\OCC.C=O  18 ± 1  64 ± 1
CCOP1CC1CO>>CCO/P=C(/C)CO  -1 ± 1  66 ± 2
CCOP1CC1CO>>C=C.OCC1CP1O  18 ± 1  70 ± 1
CCOP1CC1CO>>CCOP(C)C1CO1  11 ± 1  82 ± 1
CCOP1CC1CO>>C=O.CCOP1CC1  21 ± 1  89 ± 1
CC(C)(C)CC(=O)F.O=[O+][O-]>>CC(C)(COOO)CC(=O)F  -44 ± 1  27 ± 2